Calculated start, saddle point and product (gas phase, no zero-point energy; from a machine-learned potential, ±0.7 kcal/mol)

CC1=CC(CN)NC1=C=S → CC1=C2NC(CNC2=S)C1

Reactant (Å):
C -1.72 1.46 1.84
C -1.02 0.53 0.91
C -1.16 0.40 -0.42
C -0.20 -0.62 -0.96
C 0.92 0.02 -1.78
N 1.92 -0.99 -2.11
N 0.32 -1.26 0.26
C -0.00 -0.43 1.35
C 0.49 -0.49 2.58
S 1.06 -0.53 4.03
H -2.26 0.90 2.61
H -2.43 2.08 1.30
H -1.01 2.11 2.35
H -1.84 0.96 -1.03
H -0.70 -1.37 -1.58
H 1.40 0.79 -1.16
H 0.48 0.53 -2.65
H 1.56 -1.63 -2.80
H 2.74 -0.56 -2.51
H 1.29 -1.52 0.17

Transition state (Å), 66.7 kcal/mol above it:
C -0.91 1.27 2.06
C -0.88 0.35 0.89
C -1.00 0.72 -0.46
C -0.73 -0.53 -1.33
C 0.75 -0.49 -1.74
N 1.40 -0.07 -0.48
N -0.82 -1.59 -0.33
C -0.31 -0.97 0.87
C 1.11 -0.69 0.83
S 2.22 -0.48 2.03
H -1.78 1.04 2.68
H -0.96 2.31 1.75
H -0.02 1.11 2.67
H -1.54 1.59 -0.83
H -1.40 -0.66 -2.17
H 0.97 0.29 -2.48
H 1.10 -1.46 -2.08
H 2.38 0.21 -0.53
H 0.55 0.87 -0.37
H -0.27 -2.41 -0.58

Product (Å), at 2.6 kcal/mol:
C -0.40 1.57 1.72
C -0.79 0.44 0.85
C -1.48 0.59 -0.50
C -0.72 -0.53 -1.25
C 0.81 -0.19 -1.40
N 1.63 -0.78 -0.33
N -0.83 -1.57 -0.24
C -0.28 -0.82 0.87
C 1.19 -0.95 0.95
S 2.17 -1.23 2.24
H -1.27 1.98 2.24
H 0.03 2.39 1.13
H 0.33 1.26 2.47
H -2.55 0.38 -0.50
H -1.16 -0.81 -2.21
H 0.94 0.90 -1.42
H 1.18 -0.58 -2.35
H 2.62 -0.87 -0.48
H -1.31 1.58 -0.92
H -0.24 -2.37 -0.45

Bond lengths, start to saddle to product (Å; atoms in order): N6–H19 1.01, 1.28, 3.82; C3–H19 4.53, 1.55, 1.09; N6–C9 4.92, 1.48, 1.37